Isomers by computed energy, kcal/mol (gas phase, no zero-point energy; best shapes found; machine-learned potential)

CC#C/C(=C\S)SN < CC=C=C(C=S)SN < C#C/C(=C\SC)SN < CCC1=S(=N)=C1C=S
0.0, 1.1 ± 0.6, 6.3 ± 0.6, 36.2 ± 0.6

---

CC1=NC=COC1C < CC1=C(C)OCC=N1 < CC1=COC(C)C=N1 < C=C1N=CCOC1C < C/C=C(C)\N=C/C=O < CC1=NCC=[O+][C-]1C
0.0, 1.6 ± 0.6, 2.6 ± 0.6, 6.8 ± 0.6, 10.8 ± 0.6, 34.6 ± 0.6

---

COCPCC=O < COCP/C=C/O < COC/P=C/CO
0.0, 6.6 ± 0.5, 12.4 ± 0.5

---

COC1=CC(=S)CC1 < COC1=CCC(S)=C1 < COC1=CC(S)=CC1 < C/C=C(\C=C=S)OC < C=C(/C=C1\CS1)OC < CO[C@@]12CC(=S)[C@@H]1C2 < COC1=C=C(S)CC1 < C=[O+]C1C=C([S-])CC1
0.0, 11.3 ± 0.6, 12.1 ± 0.6, 31.2 ± 0.6, 34.4 ± 0.6, 42.8 ± 0.6, 52.5 ± 0.6, 61.8 ± 2.1